Calculated relative energies of isomers, kJ/mol (electronic energies, gas phase; best shapes found)

| isomer | energy |
|---|---|
| CSC1CC=NC1 | 0 |
| C=C/N=C\CSC | 77 ± 2 |
| C=NC/C=C/SC | 94 ± 2 |
| CSC1[CH-][NH+]=CC1 | 146 ± 2 |
| C=C[N-]C/C=[S+]/C | 305 ± 9 |

| isomer | energy |
|---|---|
| N/C=C/C(CC=O)C(F)(F)F | 0 |
| N/C=C\C(CC=O)C(F)(F)F | 2 ± 3 |
| C=COC(N)/C=C/C(F)(F)F | 71 ± 3 |

| isomer | energy |
|---|---|
| C=CC(=C)CC=C=N | 0 |
| C=CC(=C)CC#CN | 45 ± 2 |
| C=CC1(C)CC1=C=N | 69 ± 2 |

| isomer | energy |
|---|---|
| C=C(C=O)C(C)C(C)C | 0 |
| C=C1COC[C@H](C)[C@H]1C | 8 ± 2 |
| C=C(C)[C@H](C)[C@@H](C)C=O | 9 ± 2 |
| C=C(C)C(C)C(=C)CO | 56 ± 2 |
| C=CCOCC(=C)CC | 108 ± 2 |

| isomer | energy |
|---|---|
| C=C1S[C@H](C)[C@H]1C | 0 |
| C=C(S)C=C(C)C | 11 ± 2 |
| C=C1SC1C(C)C | 36 ± 2 |
| CC(C)/C=C1\CS1 | 47 ± 2 |
| C=C=C(S)C(C)C | 74 ± 2 |
| CC(C)C1CC1=S | 81 ± 2 |
| C#CC(S)C(C)C | 87 ± 2 |

| isomer | energy |
|---|---|
| N#CC12CP1C(=O)C2=O | 0 |
| N#CC(=C=O)CP=C=O | 9 ± 3 |
| N#CC1(C(=O)C=O)C=P1 | 93 ± 3 |
| N#CC1(C(O)=C=O)C=P1 | 166 ± 3 |

| isomer | energy |
|---|---|
| C[C@]1(S)S[C@@H](Cl)CC1=O | 0 |
| CC(=S)C(=O)CC(S)Cl | 66 ± 3 |
| CC(=S)[C@]1(O)C[C@@H](Cl)S1 | 80 ± 3 |

| isomer | energy |
|---|---|
| CC(C)C(C)(C)C#CP(C)C | 0 |
| CP=C=C(C)C(C)(C)C(C)C | 18 ± 3 |
| CC(C)C1(C)C/C1=C/P(C)C | 36 ± 3 |

| isomer | energy |
|---|---|
| C/C(=C(\Br)C(=O)CF)C(F)Br | 0 |
| C/C(=C(/Br)C(=O)CF)C(F)Br | 7 ± 3 |
| CC1=C(Br)[C@](O)(CF)[C@@]1(F)Br | 25 ± 3 |
| CC(=C(/F)Br)/C(Br)=C(\O)CF | 39 ± 3 |
| C[C@@H]1[C@@](Br)(C(=O)CF)[C@@]1(F)Br | 53 ± 3 |

| isomer | energy |
|---|---|
| C=CC(CO)CC=O | 0 |
| C=COCCCC=O | 14 ± 1 |
| C=COC/C=C/CO | 71 ± 1 |